Computed reactions, easiest found (gas phase, no zero-point energy; reactants and products apart; closed-shell steps only; from a machine-learned potential, ±0.6 kcal/mol)

CP(C)C.O=[N+]([O-])CBr
→ CP1(C)(C)ON(CBr)O1: barrier 14 kcal/mol   reaction energy -22 kcal/mol

C=C1C(=O)O/C1=C(\C)NO
→ C=C=C=C(C)NO.O=C=O: barrier 55 kcal/mol   reaction energy +3 kcal/mol

BrCCc1ccccc1
→ Br.C=Cc1ccccc1: barrier 57 kcal/mol   reaction energy +20 kcal/mol
→ BrC1CC12C=CCC=C2: barrier 91 kcal/mol   reaction energy +42 kcal/mol
→ BrCC=C1C=CCC=C1: barrier 98 kcal/mol   reaction energy +27 kcal/mol